Calculated reaction energies (gas phase, electronic energies; products apart; ±2 kJ/mol)

reaction, reaction energy (kJ/mol)
C=C=C=C(O)/C=C/C >> C=C=CC(=O)/C=C/C  -74
C=C=C=C(O)/C=C/C >> CC1C=C(O)C#CC1  77
C=C=C=C(O)/C=C/C >> C=CC1=C(O)C1C=C  64
C=C=C=C(O)/C=C/C >> C=C=C/C(O)=C\C=C  -34
C=N[C@H](N)[C@H](F)CS >> N[C@H]1NCSC[C@H]1F  -71
C=N[C@H](N)[C@H](F)CS >> C/N=C/N.F/C=C/S  78
C=N[C@H](N)[C@H](F)CS >> C=NC(N)/C=C/S.F  63
C=N[C@H](N)[C@H](F)CS >> CN1SC[C@@H](F)[C@H]1N  -1
C=N[C@H](N)[C@H](F)CS >> C=N/C(N)=C/CS.F  33
C=N[C@H](N)[C@H](F)CS >> C=N.N=CC(F)CS  90